Computed reactions and their energies (gas phase, no zero-point energy; reactants and products apart; closed-shell steps only)

Start: CCCC(C)N(S)C#CO
* C/C=C\CC.OC=C=NS, energy change 11 ± 3 kJ/mol
* C=CCCC.OC=C=NS, energy change 15 ± 3 kJ/mol
* CCCC(C)N([S-])C=C=[OH+], energy change 11 ± 3 kJ/mol  ([1,3] hydrogen shift)
* CC[C@@H]1[C@@H](O)[C]N(S)[C@H]1C, energy change -70 ± 3 kJ/mol
* CCCC(C)[N+](S)=C=C[O-], energy change -38 ± 3 kJ/mol  ([1,2] hydrogen shift)

* * *

Start: CSCC(O)C1=CNN1
* CSCC(O)C(=N)C=N, energy change -169 ± 3 kJ/mol  (ring opening)
* CSCC(O)C1=[NH+][N-]C1, energy change 72 ± 3 kJ/mol  ([1,2] hydrogen shift)
* CSC[C@@H]1O[C@@]12CNN2, energy change 38 ± 3 kJ/mol
* CSC/C=C1/C=NN1.O, energy change 20 ± 3 kJ/mol  (loss of water)
* C1=CNN1.CSCC=O, energy change 78 ± 3 kJ/mol

* * *

Start: C[C@@]1(N)C[C@@](C)(F)C(=S)C1=S
* CC1=CC(C)(N)C(=S)C1=S.F, energy change 19 ± 3 kJ/mol  (loss of hydrogen fluoride)
* C=C1CC(C)(N)C(=S)C1=S.F, energy change 48 ± 3 kJ/mol  (loss of hydrogen fluoride)
* C[C@@]1([NH3+])[CH-][C@@](C)(F)C(=S)C1=S, energy change 183 ± 9 kJ/mol  ([1,3] hydrogen shift)
* C/C(N)=C\C(C)(F)C(=S)C=S, energy change 90 ± 3 kJ/mol
* C=C(N)CC(C)(F)C(=S)C=S, energy change 78 ± 3 kJ/mol

* * *

Start: C=CC(N)C=O.C=NSCC#N
* C=NSCC(=N)C/C=C(/N)C=O, energy change -83 ± 4 kJ/mol  (addition)
* C=C[C@@H](N)[C@H](O)N=C=CSN=C, energy change 28 ± 4 kJ/mol  (addition)
* C=NSC=C=NCCC(N)C=O, energy change -6 ± 4 kJ/mol  (addition)
* C=CC(C=O)NC(=N)CSN=C, energy change -67 ± 4 kJ/mol  (addition)

* * *

Start: N[C@@]1(C(=O)O)O[C@H]1S
* N=C(C=O)C(=O)O.S, energy change 16 ± 2 kJ/mol  (loss of hydrogen sulfide)
* NC(S)(C=O)C(=O)O, energy change -66 ± 2 kJ/mol
* N=C(C(=O)O)C(O)S, energy change -57 ± 2 kJ/mol

* * *

Start: CSN(C)CC(=O)Br
* CSN(C)CBr.[C-]#[O+], energy change 21 ± 2 kJ/mol  (loss of carbon monoxide)
* Br.CSN(C)C=C=O, energy change 153 ± 3 kJ/mol  (loss of hydrogen bromide)
* Br.CN1CC(=O)CS1, energy change 43 ± 2 kJ/mol  (loss of hydrogen bromide)
* CSN(C)C(=O)CBr, energy change -40 ± 2 kJ/mol
* CSN(C)/C=C(/O)Br, energy change 90 ± 2 kJ/mol  ([1,3] hydrogen shift)

* * *

Start: CCC(C)N=C=C=N
* C/C=C/C.N#CC=N, energy change -82 ± 2 kJ/mol
* C=CCC.N#CC=N, energy change -72 ± 2 kJ/mol

* * *

Start: C=C1C[C@@]12C[C@H]2C
* C=CCC1=C(C)C1, energy change -4 ± 1 kJ/mol
* C/C=C\C1=C(C)C1, energy change -28 ± 1 kJ/mol
* C=C(C)C1=CC1C, energy change -21 ± 1 kJ/mol